Lowest calculated barriers found (gas phase, no zero-point energy; reactants and products apart; ±0.7 kcal/mol)

From CC(C)=C(S)C(C)N
* CC(C)C(=S)C(C)N, activation energy 47.8 kcal/mol; reaction energy -2.4 kcal/mol
* C=C(C)/C(S)=C/C.N, activation energy 50.7 kcal/mol; reaction energy 14.5 kcal/mol

From CC#CNCS.F/C(Cl)=C1/CP1
* CC(=C=NCS)[C@](F)(Cl)[C@H]1CP1, activation energy 27.8 kcal/mol; reaction energy -49.3 kcal/mol
* CC(=C=NCS)[C@]1([C@@H](F)Cl)CP1, activation energy 31.8 kcal/mol; reaction energy -47.8 kcal/mol